Isomers by computed energy, kcal/mol (gas phase, no zero-point energy; best shapes found; ±0.7 kcal/mol)

O/N=c1\cpocn1 < O=NCc1ncop1 < O=NC12CP1OC=N2 < O=NC1=NCOP=C1
0.0, 9.3, 19.6, 25.7

C=C1CC=C(C=S)C(N)C1 < CC1=C[C@@H](N)C(=C=S)[C@@H]1C < C[C@@]12C[C@@H](N)C(=C=S)[C@@H]1C2 < C[C@]1(CC=N)C[C@H]1C=C=S < C[C@]1(CC=N)C[C@H]1C#CS
0.0, 4.7, 13.6, 28.5, 39.3

CN1SCC=CC1CBr < C/N=C(/C=C\CS)CBr < CNC(/C=C\C=S)CBr < CNSC/C=C\C=C/Br
0.0, 6.0, 11.0, 13.8

C[C@@H]1C[C@@H]2N[C@@]1(N)NC2=N < C[C@@H]1CCN[C@@]1(N)NC#N < C[C@@H]1CCN[C@@]1(N)N=C=N < C[C@@H]1CCN[C@@]1([NH3+])N=C=[N-]
0.0, 7.9, 13.4, 33.2